Calculated reactions, lowest barriers found (gas phase, no zero-point energy; reactants and products apart; closed-shell steps only; ±0.03 eV)

reactant: CCOC(C)[SiH2]CC
product: C=C.CC[SiH2]C(C)O
barrier: 3.12 eV
reaction energy: 0.83 eV

reactant: C=C(C)OC(O)CPO
product: CC(C)=O.O=CCPO
barrier: 1.59 eV
reaction energy: 0.08 eV

reactant: C=C(C)OC(O)CPO
product: C[C@@H]1CP(O)C[C@@H](O)O1
barrier: 1.77 eV
reaction energy: -1.07 eV

reactant: C=C(C)OC(O)CPO
product: C=C(C)O.O=CCPO
barrier: 2.08 eV
reaction energy: 0.56 eV

reactant: C=C(C)OC(O)CPO
product: CC(C)=O.O/C=C/PO
barrier: 2.15 eV
reaction energy: 0.34 eV

reactant: C=C(C)OC(O)CPO
product: C=C(C)O/C=C/PO.O
barrier: 2.87 eV
reaction energy: 0.86 eV

reactant: C=C(C)C(SN)=C(C)C
product: C=C(C)C(=S)C(=C)C.N
barrier: 2.14 eV
reaction energy: 0.24 eV

reactant: C=C(C)C(SN)=C(C)C
product: CC(C)=C1SNCC1C
barrier: 2.72 eV
reaction energy: -0.51 eV

reactant: COCC(C)=S.O=C/C=C1/CS1
product: COC[C@@]1(C)SOC=C[C@@]12CS2
barrier: 1.21 eV
reaction energy: -0.96 eV

reactant: COCC(C)=S.O=C/C=C1/CS1
product: CC(=S)COCC1(CC=O)CS1
barrier: 3.53 eV
reaction energy: -1.31 eV